Computed reactions and their energies (gas phase, no zero-point energy; relative to separate molecules; products apart, ions in contact; closed-shell steps only; machine-learned potential)

C1OC2(CO2)O1
1. C=O.O=C1CO1; ΔE 0 ± 1 kJ/mol  (retro-[2+2] cycloaddition)
2. OC[C@]12O[C@@H]1O2; ΔE 122 ± 1 kJ/mol

CC(=O)C/C=C(/C)[SiH](C)Cl
1. C[C@@H]1C=C[C@@](C)([Si@H](C)Cl)O1; ΔE 18 ± 3 kJ/mol
2. C=C1CC[C@@](C)([Si@@H](C)Cl)O1; ΔE 11 ± 3 kJ/mol

C=C(Cl)C(=N)C(N)CC
1. CCC(N)C1=C(Cl)CN1; ΔE 84 ± 3 kJ/mol  (ring closure (ring of 4))
2. C[C@@]1(Cl)CC[C@H](N)C1=N; ΔE -75 ± 3 kJ/mol
3. C#CC(=N)C(N)CC.Cl; ΔE 138 ± 3 kJ/mol  (loss of hydrogen chloride)
4. CC[C@@H]1N[C@](C)(Cl)C1=N; ΔE 18 ± 3 kJ/mol
5. C=C(Cl)C(=N)/C=C/C.N; ΔE 61 ± 3 kJ/mol  (loss of ammonia)
6. C=C(Cl)C=N.CCC=N; ΔE 90 ± 3 kJ/mol
7. C=C(Cl)C#N.CCCN; ΔE 65 ± 3 kJ/mol
8. C=CCl.CCC(N)C#N; ΔE 45 ± 3 kJ/mol
9. C=C(Cl)C(=N)C=N.CC; ΔE 94 ± 3 kJ/mol  (loss of ethane)

C[SiH]1C=NC1.NCC(=S)Cl
1. C[Si@@H]1C=N[C@@H]1S[C@H](Cl)CN; ΔE -95 ± 3 kJ/mol  (addition)
2. C=NC[SiH](C)NCC(=S)Cl; ΔE -170 ± 3 kJ/mol
3. C[Si]1=CN(SC(Cl)CN)C1; ΔE 44 ± 3 kJ/mol  (addition)

COC[P+](C)(C)C1=CCC1
1. C=CC(=C)[P+](C)(C)COC; ΔE -23 ± 3 kJ/mol  (ring opening)
2. COCC1CC[C+]1P(C)C; ΔE 68 ± 3 kJ/mol  ([1,3] shift of a group)
3. C.C[P+](C)(C=O)C1=CCC1; ΔE 55 ± 3 kJ/mol  (loss of methane)
4. C=P(C)(C)C1=CC[CH+]1.CO; ΔE 287 ± 9 kJ/mol  (loss of methanol)

C[C@@H]1NN[C@](Cl)(Br)O1
1. CC1NN=C(Br)O1.Cl; ΔE 36 ± 2 kJ/mol  (loss of hydrogen chloride)
2. Br.CC1NN=C(Cl)O1; ΔE 39 ± 3 kJ/mol  (loss of hydrogen bromide)

C=C/C(C)=C(/C)CCl
1. C=C(C)/C(C)=C\CCl; ΔE 2 ± 2 kJ/mol  ([1,5] shift of a group)

C[SiH2]CCSNO
1. C[SiH2]CCS.N=O; ΔE 99 ± 2 kJ/mol
2. C.ON1[SiH2]CCS1; ΔE -23 ± 2 kJ/mol  (loss of methane)